Partners for CSC(=O)Cc1ccco1: lowest calculated barriers found (gas phase, electronic energies; relative to separate molecules; products in contact; machine-learned potential)

barrier and reaction energy in kcal/mol
pyrrole → CSC(=O)C[C@@]12C=C[C@@H](O1)[C@@H]1NC=C[C@@H]12   36.6 ± 1.1   +10.0 ± 1.1
hydrogen sulfide → CSC(O)(S)Cc1ccco1   39.0 ± 0.8   +1.3 ± 0.8
boron trifluoride → CSC(F)(Cc1ccco1)OB(F)F   23.7 ± 1.0   +9.5 ± 1.0
hydrogen bromide → CSC(=O)C[C@@H]1OC=C[C@H]1Br   26.5 ± 0.8   -2.9 ± 0.8
hydrogen chloride → CSC(=O)CC1=CC(Cl)CO1   28.3 ± 0.8   -1.6 ± 0.8
ozone → C[S+]=O.O=C(Cc1ccco1)O[O-]   15.2 ± 0.9   -45.1 ± 2.2
hydrogen fluoride → CSC(O)(F)Cc1ccco1   35.3 ± 0.8   +0.9 ± 0.8
phosphaethene → CPO/C(=C\c1ccco1)SC   25.2 ± 0.9   -20.7 ± 0.8
ethanol → CCOC(O)(Cc1ccco1)SC   41.8 ± 0.9   -1.1 ± 0.9
1-methoxybutadiene → C=C[C@@H]1[C@H](OC)[C@@H]2C=C[C@@]1(CC(=O)SC)O2   31.3 ± 1.1   -9.2 ± 1.1
silane → CSC(=O)CC1([SiH3])C=CCO1   38.0 ± 0.8   -5.1 ± 0.8